Calculated relative energies of isomers, kJ/mol (gas phase, no zero-point energy; best shapes found; ±3 kJ/mol)

| isomer | energy |
|---|---|
| CC(CCl)C(=O)CC=N | 0 |
| C/C(CCl)=C(O)\C=C\N | 27 |
| C/C(CCl)=C(/O)CC=N | 33 |
| C=C(CCl)[C@]1(O)C[C@@H]1N | 109 |

| isomer | energy |
|---|---|
| C/C(=C1/C=CNC1)C(N)N | 0 |
| C[C@](N)(C=N)[C@@H]1C=CNC1 | 3 |
| C=C(C(N)N)C1C=CNC1 | 29 |
| C[C@]1([C@@H]2C=CNC2)N[C@@H]1N | 60 |